Computed reactions and their energies (gas phase, no zero-point energy; products apart; closed-shell steps only)

Reactions of C/C(=C/NO)SCCl
1. CC(=S)/C=N/O.CCl; energy change 0.19 ± 0.02 eV  (loss of chloromethane)
2. C/C(CN[O-])=[S+]/CCl; energy change 1.33 ± 0.09 eV  ([1,3] hydrogen shift)
3. C[C@@H](SCCl)[C@@H]1NO1; energy change 0.29 ± 0.02 eV
4. CC(=C=N)SCCl.O; energy change -0.71 ± 0.02 eV  (loss of water)
5. CC(=S)/C=N\O.CCl; energy change 0.38 ± 0.03 eV  (loss of chloromethane)

* * *

Reactions of Nc1ccc(C(O)/C=C/C2CC2)cc1
1. C=C(C)/C=C/C(O)c1ccc(N)cc1; energy change -0.52 ± 0.04 eV
2. N=C1C=CC(C(O)/C=C/C2CC2)=CC1; energy change 1.16 ± 0.04 eV  (hydrogen shift)

* * *

Reactions of C=CC(SC#N)N(C)C
1. CN(C)/C=C/CN=C=S; energy change -0.35 ± 0.03 eV  ([3,3] sigmatropic shift)
2. CN(C)[C@@H]1SC2=NC[C@@H]21; energy change 1.95 ± 0.03 eV
3. C=CC1SC(=N)CN1C; energy change -0.34 ± 0.03 eV

* * *

Reactions of C=CC(O)/C=C\S
1. C[C@@H]1[C@H](O)[C@@H]1C=S; energy change 0.09 ± 0.02 eV
2. C[C@@H]1SC=C[C@@H]1O; energy change -1.03 ± 0.02 eV
3. O[C@@H]1CC[C@@H]1C=S; energy change -0.03 ± 0.02 eV